Calculated reaction energies (gas phase, electronic energies; products apart; machine-learned potential, ±1.5 kJ/mol)

reaction, reaction energy (kJ/mol)
C=COC(C#CC)C=C>>CC#C/C=C/CCC=O  -101
C=COC(C#CC)C=C>>C=CC=C=C(C)CC=O  -96
C=COC(C#CC)C=C>>C=C=O.CC#C/C=C/C  -14
C=COC(C#CC)C=C>>C=C=C1[C@H](C)[C@H]1OC=C  58
C=COC(C#CC)C=C>>C=CC1C=C(C)C(=C)O1  -176
C=COC(C#CC)C=C>>C=CC1C=C(C)C=CO1  -161
C=COC(C#CC)C=C>>C#C.C=COC=C=CC  165
C=COC(O)/C=C/N(C)C>>CC=O.CN(C)/C=C/C=O  -32
C=COC(O)/C=C/N(C)C>>CN(C)C(/C=C/O)CC=O  -29
C=COC(O)/C=C/N(C)C>>C=CO.CN(C)/C=C/C=O  7
C=COC(O)/C=C/N(C)C>>C#C.CN(C)/C=C/C(O)O  124